Isomers, calculated energies in kcal/mol (gas phase, electronic energies; best shapes found; ±0.6 kcal/mol)

CNCC1=CC[C@H](C)[C@@H]1C < C=C/C(CNC)=C(\C)CC < C=CC(CNC)/C(C)=C/C
0.0, 16.7, 18.7

CC1=NSCC(O)N1 < C/C(N)=N/SCC=O < CC(=N)NSCC=O < C=C1NSCC(O)N1
0.0, 10.4, 14.0, 19.4